Calculated reactions, lowest barriers found (electronic energies, gas phase; products apart; closed-shell steps only; from a machine-learned potential)

product, reaction energy, barrier (kcal/mol)

Reactions of N#CCCN(C=O)CC(N)=O
N#CCCN(C=O)CC(=N)O	16.5 ± 0.8	49.9 ± 0.8  ([1,3] hydrogen shift)
NC1(O)CN(C=O)CC=C=N1	48.8 ± 0.8	64.5 ± 0.8
N#CCCN(C=O)/C=C(/N)O	21.8 ± 0.8	68.5 ± 0.8  ([1,3] hydrogen shift)
C=CC#N.NC(=O)CNC=O	21.7 ± 0.8	72.2 ± 0.8
CN(C=O)CCC#N.N=C=O	18.3 ± 0.8	92.4 ± 0.8  (loss of isocyanic acid)
C=C(N)O.N#CCCN=C=O	36.5 ± 0.8	93.9 ± 0.8
Reactions of CN(C=O)CC(F)F
CN(C=O)/C=C/F.F	21.8 ± 0.6	72.2 ± 0.6  (loss of hydrogen fluoride)
CO/C=N/CC(F)F	16.9 ± 0.6	74.2 ± 0.6  ([1,3] shift of a group)
C/N=C/OCC(F)F	18.8 ± 0.6	74.3 ± 0.6  ([1,3] shift of a group)
C/N=C/O.C=C(F)F	36.4 ± 0.6	81.9 ± 0.6
CN1CC(F)(F)C1O	24.7 ± 0.6	85.3 ± 0.6
CNCC(F)F.[C-]#[O+]	16.4 ± 0.6	85.9 ± 0.6  (loss of carbon monoxide)
C/N=C\O.C=C(F)F	39.9 ± 0.6	90.6 ± 0.6
CN(C=O)C(F)CF	6.4 ± 0.6	91.3 ± 0.6
C=NCC(F)F.C=O	42.9 ± 0.6	93.1 ± 0.6  (loss of formaldehyde)
C/N=C\C(F)F.C=O	47.6 ± 0.6	97.7 ± 0.6  (loss of formaldehyde)
CN(CCF)C(=O)F	-4.9 ± 0.6	103.9 ± 0.6
Reactions of CCN(C=O)CB(O)O
CCN1CB(O)OC1O	16.8 ± 0.6	43.8 ± 0.6
C=C.O/C=N\CB(O)O	38.2 ± 0.6	79.6 ± 0.6  (loss of ethylene)
C=C.O=CNCB(O)O	23.0 ± 0.6	88.4 ± 0.6  (loss of ethylene)
CCO/C=N\CB(O)O	21.6 ± 0.6	100.9 ± 0.7  ([1,3] shift of a group)
Reactions of CC(=O)CCN(C=O)CC(C)C
C/C(O)=C/CN(C=O)CC(C)C	4.4 ± 0.8	73.6 ± 0.8  ([1,3] hydrogen shift)
CC(=O)CCN=C=O.CC(C)C	10.1 ± 0.8	94.2 ± 0.8
Reactions of NCCN(C=O)Cc1ccncc1
OC1NCCN1Cc1ccncc1	10.0 ± 0.9	47.5 ± 0.9
C=C1C=CN=CC1O/C=N/CCN	48.1 ± 0.9	73.7 ± 0.9  ([3,3] sigmatropic shift)
O=CN1CCN[C@@H]2C=NC=C[C@H]2C1	22.6 ± 0.9	83.9 ± 0.9
NC[C@@H]1[C@@H]2C=NCC=C2CN1C=O	17.5 ± 0.9	100.8 ± 1.0
Reactions of C=CCN(C=O)CC1CCC1
C=CCO/C=N/CC1CCC1	17.6 ± 0.8	55.7 ± 0.8  ([3,3] sigmatropic shift)
C=CC.O=C=NCC1CCC1	8.7 ± 0.8	68.6 ± 0.8  (loss of propene)
C=CC/N=C/C1CCC1.[C-]#[O+].[H][H]	44.7 ± 0.8	88.3 ± 0.8
C=C1CCC1.C=CCNC=O	21.2 ± 0.8	90.1 ± 0.8
C=CCN=C=O.CC1CCC1	9.9 ± 0.8	92.7 ± 0.8
O=CN1CCCC2(CCC2)C1	-25.0 ± 0.8	104.4 ± 0.8
Reactions of COCN(C=O)CC(=O)OC
COC.COC(=O)CN=C=O	15.5 ± 0.8	77.4 ± 0.8
COCN(C=O)/C=C(\O)OC	23.8 ± 0.8	79.8 ± 0.8  ([1,3] hydrogen shift)
C=O.COC(=O)CN(C)C=O	13.4 ± 0.8	80.5 ± 0.8  (loss of formaldehyde)
COCNCC(=O)OC.[C-]#[O+]	16.9 ± 0.8	86.0 ± 0.8  (loss of carbon monoxide)
C=O.COC/N=C\C(=O)OC	46.1 ± 0.8	99.1 ± 0.8  (loss of formaldehyde)
COC(=O)CNCOCC=O	16.6 ± 0.8	111.2 ± 0.8
Reactions of CP(C)CN(C=O)CC(C)(C)C
CP(C)CNCC(C)(C)CC=O	19.4 ± 0.8	94.4 ± 0.8
C=C(C)C.CN(C=O)CP(C)C	24.1 ± 0.8	109.9 ± 0.9
Reactions of CC#CCN(C=O)CCl
C=C=C(C)O/C=N/CCl	22.1 ± 0.6	53.6 ± 0.6  ([3,3] sigmatropic shift)
C=C=C(C)O/C=N\CCl	22.6 ± 0.6	60.5 ± 0.6  ([3,3] sigmatropic shift)
C=C=CC.O=C/N=C/Cl	30.8 ± 0.6	61.4 ± 0.6
C=C=C(C)Cl.C=NC=O	32.8 ± 0.6	64.5 ± 0.6
C=C=CC.O=C=NCCl	13.9 ± 0.6	68.8 ± 0.7
C=C=CC.O=C/N=C\Cl	28.4 ± 0.7	74.6 ± 0.7
C=C=C=C.O=CNCCl	31.8 ± 0.7	81.2 ± 0.6
Reactions of O=CN(CCC(=O)O)COc1ccccc1
O=CN(C=O)CCC(=O)O.c1ccccc1	-3.6 ± 1.1	104.8 ± 1.1
Reactions of CC(=O)OCN(C=O)C[Si](C)(C)C
C=[N+]([CH2-])C=O.CC(=O)O[Si](C)(C)C	34.3 ± 0.9	59.4 ± 0.9
C=C(O)OCN(C=O)C[Si](C)(C)C	26.0 ± 0.9	78.0 ± 0.9  ([1,3] hydrogen shift)
C[C]O.C[Si](C)(C)CN(C=O)C=O	69.5 ± 0.9	105.5 ± 0.9
COCN(C=O)C[Si](C)(C)C.[C-]#[O+]	29.5 ± 0.9	112.2 ± 0.9  (loss of carbon monoxide)
Reactions of COC(=O)CN(C=O)CC(F)F
COC(=O)CN(C=O)/C=C/F.F	22.4 ± 0.8	69.0 ± 0.9  (loss of hydrogen fluoride)
CO/C(O)=C\N(C=O)CC(F)F	27.9 ± 0.8	71.1 ± 0.8  ([1,3] hydrogen shift)
C=C(O)OC.O=C/N=C/C(F)F	54.9 ± 0.8	82.0 ± 0.8
C=C(O)OC.O=C/N=C\C(F)F	57.0 ± 0.8	85.2 ± 0.8
COC1(O)CN(C=O)CC1(F)F	11.6 ± 0.8	88.0 ± 0.8
C=O.COC(=O)C/N=C\C(F)F	47.2 ± 0.8	96.1 ± 0.8  (loss of formaldehyde)
C=O.O=CN(C[C]O)CC(F)F	87.7 ± 0.8	111.0 ± 0.8  (loss of formaldehyde)